Easiest reactions found, calculated (gas phase, no zero-point energy; products apart; closed-shell steps only)

# CCC(CC)C(C)N
1. C=CC(CC)CC.N; ΔE 15.6 ± 0.6 kcal/mol, barrier 73.7 ± 0.6 kcal/mol  (loss of ammonia)
2. CC=C(CC)CC.N; ΔE 12.5 ± 0.6 kcal/mol, barrier 77.8 ± 0.6 kcal/mol  (loss of ammonia)
3. C.CCC(C=N)CC; ΔE 13.5 ± 0.6 kcal/mol, barrier 86.6 ± 2.1 kcal/mol  (loss of methane)
4. C.CC[C@@H]1CC[C@@H]1N; ΔE 22.4 ± 0.6 kcal/mol, barrier 110.8 ± 2.1 kcal/mol  (loss of methane)


# FC1BC=C(CBr)CN1
1. F[BH-]1C=[NH+]CC(CBr)=C1; ΔE -25.6 ± 0.7 kcal/mol, barrier 3.0 ± 0.6 kcal/mol  ([1,2] shift of a group)
2. BrCC1=CBC=NC1.F; ΔE 8.1 ± 0.6 kcal/mol, barrier 38.0 ± 0.6 kcal/mol  (loss of hydrogen fluoride)
3. F[C@@H]1NC[C@@]2(CBr)CB12; ΔE 30.6 ± 0.7 kcal/mol, barrier 66.2 ± 0.7 kcal/mol